Calculated reactions (electronic energies, gas phase; relative to separate molecules; from a machine-learned potential, ±0.9 kcal/mol)

reactant: CC(N)[C:2](Br)=[CH2:1].C[NH:3]C#[C:4]CN
product: C[C@H](N)[C@H:2](Br)[CH2:1][C:4](=C=[N:3]C)CN
bonds: broken N3-H5; formed C1-C4, C2-H5
reaction energy: -36.7 kcal/mol
barrier: 26.5 kcal/mol